Easiest calculated reactions found for CP(C)CC(=O)O, by partner (electronic energies, gas phase; reactants and products apart; closed-shell steps only; ±0.7 kcal/mol)

| partner | products | barrier (kcal/mol) | reaction energy (kcal/mol) |
|---|---|---|---|
| hydrogen fluoride | CP(C)CC(O)(O)F | 35.0 | -0.1 |
| hydrazine | C=C(O)O.CP(C)NN | 39.6 | 20.6 |
| dimethylamine | CNC(O)(CP(C)C)OC | 75.3 | 5.9 |
| 2-methoxybutadiene | C=C(OC)C(C)OC(=O)CP(C)C | 34.5 | -14.3 |
| formaldehyde oxide | CP(C)CC1(O)OCOO1 | 0.7 | -40.1 |
| acetic acid | CP(C)CC(=O)OC(C)(O)O | 13.2 | 1.7 |
| formic acid | CP(C)CC(=O)OC(O)O | 13.5 | 0.0 |
| N,N-dimethylvinylamine | CN(C)CCOC(=O)CP(C)C | 46.0 | -9.1 |
| ethanol | CCOC(O)(O)CP(C)C | 38.5 | -1.3 |
| phosphine | CP(C)CC(O)(O)P | 56.3 | 3.7 |
| hydroxylamine | CP(C)CC(O)(O)NO | 34.2 | -1.0 |
| aniline | CP(C)CC(O)(O)C1C=CC=CC1=N | 40.5 | 23.7 |
| 1-methoxybutadiene | C=CCC(OC)OC(=O)CP(C)C | 37.6 | -16.1 |
| nitrone | C=[N+]([O-])CC(O)(O)CP(C)C | 37.0 | -0.5 |
| cyclopentadiene | CP(C)CC(=O)OC1CC=CC1 | 36.7 | -11.5 |
| imidazole | CP(C)CC(=O)OC1CN=CN1 | 35.8 | 2.1 |
| hydrogen sulfide | CP(C)CC(O)(O)S | 41.3 | 5.4 |